Calculated reaction path (electronic energies, gas phase; from a machine-learned potential, ±0.6 kcal/mol)

C[C@H](Br)O[C@@H](Br)CN → Br.C=COC(Br)CN (loss of hydrogen bromide)

Reactant (Å):
C 0.316 -1.447 -2.224
C 0.873 -0.729 -1.030
Br 1.614 -2.049 0.253
O -0.138 0.005 -0.427
C 0.276 0.948 0.503
Br 1.051 2.520 -0.413
C -0.924 1.381 1.321
N -1.490 0.310 2.116
H -0.041 -0.706 -2.938
H 1.090 -2.052 -2.688
H -0.510 -2.088 -1.927
H 1.726 -0.097 -1.265
H 1.089 0.564 1.118
H -1.680 1.765 0.636
H -0.622 2.198 1.972
H -0.829 -0.018 2.806
H -1.725 -0.479 1.528

Transition state (Å), 41 kcal/mol above it:
C 0.301 -1.320 -2.212
C 0.570 -0.152 -1.493
Br 1.530 -2.194 0.569
O -0.302 0.333 -0.683
C 0.203 1.138 0.411
Br 0.699 2.882 -0.265
C -0.893 1.217 1.453
N -1.269 -0.069 1.994
H 0.941 -1.513 -3.062
H 0.781 -1.936 -1.259
H -0.734 -1.625 -2.286
H 1.569 0.274 -1.469
H 1.102 0.649 0.780
H -1.762 1.704 1.012
H -0.525 1.863 2.250
H -0.458 -0.576 2.326
H -1.680 -0.650 1.276

Product (Å), at 21 kcal/mol:
C 0.191 -1.113 -2.471
C 0.501 -0.107 -1.656
Br 1.566 -2.570 0.861
O -0.377 0.329 -0.705
C 0.174 1.075 0.331
Br 0.708 2.868 -0.298
C -0.868 1.221 1.422
N -1.283 -0.040 2.003
H 0.891 -1.406 -3.235
H 1.128 -2.095 -0.409
H -0.761 -1.616 -2.405
H 1.439 0.433 -1.704
H 1.101 0.628 0.690
H -1.734 1.726 0.996
H -0.460 1.864 2.199
H -0.502 -0.515 2.435
H -1.639 -0.656 1.284

Bond lengths, start to saddle to product (Å; atoms in order): C1-H10 1.09, 1.23, 2.47; C2-Br3 1.98, 3.06, 3.68; Br3-H10 2.99, 1.99, 1.43